Easiest reactions found, calculated (electronic energies, gas phase; products apart; closed-shell steps only)

reactant: C=C(CC)[C@H](C)[C@@H](C)P
product: C/C=C(\C)CC.C=CP
barrier: 60.0 ± 0.6 kcal/mol
reaction energy: 23.0 ± 0.6 kcal/mol

reactant: C=C(CC)[C@H](C)[C@@H](C)P
product: C/C=C(\C)P.C=CCC
barrier: 73.6 ± 0.6 kcal/mol
reaction energy: 23.1 ± 0.6 kcal/mol

reactant: C=C(CC)[C@H](C)[C@@H](C)P
product: CC[C@]1(C)[PH2]=C(C)[C@H]1C
barrier: 73.9 ± 2.1 kcal/mol
reaction energy: 40.5 ± 0.6 kcal/mol

reactant: C=C(CC)[C@H](C)[C@@H](C)P
product: C.C=C(CC)C(C)C=P
barrier: 89.3 ± 2.1 kcal/mol
reaction energy: 18.9 ± 0.6 kcal/mol